Easiest reactions found, calculated (electronic energies, gas phase; products apart)

CON(CS)C(C)=S
* C=S.CO/N=C(\C)S, activation energy 1.49 ± 0.02 eV   energy change 1.09 ± 0.02 eV
* C/C(S)=N\CS.C=O, activation energy 1.84 ± 0.02 eV   energy change -0.48 ± 0.02 eV  (loss of formaldehyde)
* C/C(S)=N/CS.C=O, activation energy 2.10 ± 0.02 eV   energy change -0.57 ± 0.02 eV  (loss of formaldehyde)
* C=S.CC1=NS1.CO, activation energy 2.45 ± 0.02 eV   energy change 1.56 ± 0.02 eV
* CC(=S)/N=C/S.CO, activation energy 2.81 ± 0.03 eV   energy change -0.64 ± 0.02 eV  (loss of methanol)
* CON(C=S)C(C)=S.[H][H], activation energy 2.91 ± 0.02 eV   energy change 1.24 ± 0.02 eV  (loss of hydrogen)


CN(C)C1OP(C)C1=O
* CN(C)C1(C=O)OP1C, activation energy 1.76 ± 0.03 eV   energy change 0.39 ± 0.03 eV
* CP=O.[C-]#[O+].[CH]N(C)C, activation energy 1.96 ± 0.03 eV   energy change 2.22 ± 0.03 eV
* C=PC(=O)C(O)N(C)C, activation energy 2.59 ± 0.03 eV   energy change 0.86 ± 0.03 eV
* C=NC.CP12=C(O)C1O2, activation energy 3.05 ± 0.03 eV   energy change 1.62 ± 0.03 eV


CC(C)C(O)(O)C(C)CO
* CC(C)C(=O)C(C)CO.O, activation energy 1.85 ± 0.02 eV   energy change 0.15 ± 0.02 eV  (loss of water)
* C=C(C)C(O)(O)C(C)C.O, activation energy 2.95 ± 0.02 eV   energy change 0.38 ± 0.02 eV  (loss of water)
* C/C(CO)=C(/O)C(C)C.O, activation energy 3.15 ± 0.02 eV   energy change 0.67 ± 0.02 eV  (loss of water)
* CC(CO)C(=O)O.CCC, activation energy 3.42 ± 0.02 eV   energy change -0.22 ± 0.02 eV
* C.C=CC(O)(O)C(C)CO, activation energy 3.99 ± 0.09 eV   energy change 0.82 ± 0.02 eV  (loss of methane)


CCO/C(=C/CS)C(C)C
* C=C.CC(C)C(=O)CCS, activation energy 2.27 ± 0.03 eV   energy change 0.34 ± 0.03 eV  (loss of ethylene)
* CCOC1(C(C)C)CCS1, activation energy 2.29 ± 0.09 eV   energy change -0.12 ± 0.03 eV
* CC(C)C#CCS.CCO, activation energy 3.54 ± 0.03 eV   energy change 1.43 ± 0.03 eV  (loss of ethanol)
* C.C/C=C(\C=C\S)OCC, activation energy 3.96 ± 0.03 eV   energy change 0.77 ± 0.03 eV  (loss of methane)